Isomers, calculated energies in eV (gas phase, electronic energies; best shapes found; from a machine-learned potential, ±0.03 eV)

CC1=CC(=S)OC(Br)C1 < CC1(Br)C=COC(=S)C1 < CC(Br)(C=C=S)CC=O < C=COC(=S)/C=C(/C)Br
0.00, 0.17, 0.94, 1.09

CC(=O)C(=O)CC(C)=C=O < C[C@]12O[C][C@](C)(CO1)C2=O < CC#COC1(C)OCC1=O < CC(=C=O)OC1=C(C)OC1 < CC#COC1(C)OC=C1O
0.00, 1.90, 2.28, 2.46, 3.12

CC1NC2=C1C(=O)N(C)S2 < C=NS[C@H]1N[C@@H](C)C1=C=O < C=CNC(C#CO)SN=C
0.00, 0.97, 2.12

CSC(C)(OC=O)C(C)=O < C=C1O[C@H](O)O[C@@]1(C)SC < C=C(O)C(C)(OC=O)SC
0.00, 0.49, 0.60

O=C1C[C@@](F)([C@@H](S)Cl)CO1 < C[C@]1(F)COC(=O)[C@]1(S)Cl < C[C@](F)(CO)[C@]1(Cl)SC1=O < O=C1C[C@](F)(CO)[C@@]1(S)Cl < O[C@]12C[C@](F)(CO1)[C@@]2(S)Cl < OC[C@@]1(F)C[C@@]2(O)S[C@@]12Cl
0.00, 0.02, 1.14, 1.26, 1.63, 1.73

C=CNC(=O)C(=N)Br < O=C1CN[C@H]2N[C@@]12Br < NC/C=N/C(Br)=C=O < O=C=C(Br)NC1CN1 < [CH2-]/[NH+]=C\NC(Br)=C=O
0.00, 1.09, 1.35, 2.25, 3.13

CCN(CO)C1=NNCO1 < C=CC1(NCO)NNCO1 < C[C@H]1N(CO)[C@]12NNCO2
0.00, 0.55, 1.17

CC1=C(Cl)[C@H](P)N[C@H](C)O1 < C/C=N/C(P)/C(Cl)=C(/C)O < CC(=O)[C@@]1(Cl)[C@@H](C)N[C@H]1P < CCN1[C@H](P)[C@@]1(Cl)C(C)=O < C=C(O)[C@]1(Cl)[C@H](P)N1CC
0.00, 0.28, 0.40, 0.80, 1.27

C=C1C=CC(OC=O)CC1 < CC1=CC=C(OC=O)CC1 < C1=C2CC[C@H]3O[C@@H](C2)O[C@@H]13
0.00, 0.04, 2.44

CCC1=CC(=N)OC1 < CC/C(=C/C#N)CO < CC/C(C#CN)=C\O < CCC1=C=C(N)OC1 < CCC(=C=C=N)CO
0.00, 0.35, 1.80, 1.89, 1.98